Easiest reactions found, calculated (gas phase, electronic energies; reactants and products apart; closed-shell steps only)

Reactions of Cl.Clc1ccccn1
1. ClC1=CC=CC(Cl)N1; Ea = 16.1 ± 0.6 kcal/mol, energy change 8.8 ± 0.6 kcal/mol  (addition)
2. ClC1=NC(Cl)C=CC1; Ea = 43.5 ± 0.6 kcal/mol, energy change 12.9 ± 0.6 kcal/mol  (addition)
3. ClC1(Cl)C=CCC=N1; Ea = 45.8 ± 0.6 kcal/mol, energy change 19.2 ± 0.6 kcal/mol  (addition)
4. Cl[C@H]1C=C[C@H](Cl)N=C1; Ea = 53.2 ± 0.6 kcal/mol, energy change 18.7 ± 0.6 kcal/mol  (addition)
5. ClC1(Cl)CC=CC=N1; Ea = 54.4 ± 0.7 kcal/mol, energy change 17.9 ± 0.6 kcal/mol  (addition)
6. ClC1=CCC(Cl)C=N1; Ea = 60.9 ± 0.7 kcal/mol, energy change 17.6 ± 0.6 kcal/mol  (addition)

---

Reactions of CO[C@H](F)[C@@H]1C=CNC1
1. CO/C=C1\C=CNC1.F; Ea = 55.9 ± 0.6 kcal/mol, energy change 18.0 ± 0.6 kcal/mol  (loss of hydrogen fluoride)
2. C[C@H]1[C@@H]2CN[C@H]1O[C@@H]2F; Ea = 72.3 ± 0.6 kcal/mol, energy change -15.3 ± 0.6 kcal/mol
3. C=[NH+][CH-]/C=C\C(F)OC; Ea = 78.0 ± 2.1 kcal/mol, energy change 39.6 ± 0.7 kcal/mol  (ring opening)
4. C1=CCN=C1.COCF; Ea = 86.2 ± 0.6 kcal/mol, energy change 18.1 ± 0.6 kcal/mol

---

Reactions of CC(C)(O)CS.CN(S)C(=O)Br
1. CN(S)C(O)(Br)SCC(C)(C)O; Ea = 38.6 ± 0.8 kcal/mol, energy change -2.8 ± 0.9 kcal/mol  (addition)
2. CC(C)(O)CSC(=O)Br.CNS; Ea = 44.6 ± 0.9 kcal/mol, energy change 1.5 ± 0.8 kcal/mol
3. CC(C)(O)[CH-][SH+]Br.CN(S)C=O; Ea = 47.4 ± 0.8 kcal/mol, energy change 27.5 ± 0.9 kcal/mol
4. CN(S)[C@](O)(Br)[C@H](S)C(C)(C)O; Ea = 80.4 ± 0.8 kcal/mol, energy change 1.3 ± 0.8 kcal/mol  (addition)

---

Reactions of C[C@H](N)/N=N/[C@@H](O)OCN
1. CC(N)N/N=C/O.NC=O; Ea = 44.1 ± 0.7 kcal/mol, energy change -7.5 ± 0.7 kcal/mol
2. CC(N)/N=N/C=O.NCO; Ea = 50.2 ± 0.7 kcal/mol, energy change 14.6 ± 0.7 kcal/mol
3. C=N.CC(N)/N=N/C(O)O; Ea = 53.9 ± 0.7 kcal/mol, energy change 18.6 ± 0.7 kcal/mol

---

Reactions of CC(CF)N=S.CS/C(C)=C/S
1. CS[C@](C)(C=S)SN[C@@H](C)CF; Ea = 2.1 ± 2.2 kcal/mol, energy change -34.2 ± 2.2 kcal/mol  (addition)

---

Reactions of CSC(C)(C)/C=C\CBr
1. C=CC(Br)C(C)(C)SC; Ea = 41.0 ± 0.7 kcal/mol, energy change -0.1 ± 0.6 kcal/mol  ([1,3] shift of a group)
2. C=S.CC(C)=CCCBr; Ea = 43.4 ± 0.6 kcal/mol, energy change 23.5 ± 0.6 kcal/mol
3. CSC(C=C(C)C)CBr; Ea = 48.6 ± 0.6 kcal/mol, energy change -2.8 ± 0.6 kcal/mol  ([1,3] shift of a group)

---

Reactions of B.c1ccncc1
1. Bc1cccnc1.[H][H]; Ea = 13.7 ± 0.5 kcal/mol, energy change -4.0 ± 0.5 kcal/mol
2. BC1C=CN=CC1; Ea = 13.8 ± 0.5 kcal/mol, energy change -1.8 ± 0.5 kcal/mol  (addition)
3. Bc1ccncc1.[H][H]; Ea = 14.4 ± 0.5 kcal/mol, energy change -1.8 ± 0.5 kcal/mol
4. BC1C=CCN=C1; Ea = 29.6 ± 0.5 kcal/mol, energy change -2.7 ± 0.5 kcal/mol  (addition)
5. BC1C=CCC=N1; Ea = 35.4 ± 0.5 kcal/mol, energy change -2.0 ± 0.5 kcal/mol  (addition)

---

Reactions of C/C(=C\O)CCC(N)=O
1. C/C(=C\O)CCC(=N)O; Ea = 45.4 ± 0.6 kcal/mol, energy change 11.7 ± 0.6 kcal/mol  ([1,3] hydrogen shift)
2. C[C@H]1CCC(=N)O[C@@H]1O; Ea = 60.7 ± 0.6 kcal/mol, energy change 1.3 ± 0.6 kcal/mol
3. CC(C=O)CCC(N)=O; Ea = 65.9 ± 0.6 kcal/mol, energy change -7.5 ± 0.6 kcal/mol  ([1,3] hydrogen shift)
4. C[C@H]1CC=C(N)O[C@@H]1O; Ea = 68.9 ± 0.7 kcal/mol, energy change 6.7 ± 0.6 kcal/mol
5. C[C@H]1CCC(=O)N[C@@H]1O; Ea = 69.2 ± 0.6 kcal/mol, energy change -16.1 ± 0.6 kcal/mol
6. C/C(=C\O)C/C=C(/N)O; Ea = 70.2 ± 0.6 kcal/mol, energy change 23.2 ± 0.6 kcal/mol  ([1,3] hydrogen shift)

---

Reactions of CCCONCC=N
1. CCCO.N=CC=N; Ea = 55.9 ± 0.6 kcal/mol, energy change -20.6 ± 0.6 kcal/mol
2. C=CC.N=CCNO; Ea = 66.8 ± 0.6 kcal/mol, energy change 15.8 ± 0.6 kcal/mol  (loss of propene)

---

Reactions of C=C1SCS/C1=C/O
1. CC1=C(C=O)SCS1; Ea = 19.5 ± 0.6 kcal/mol, energy change -12.2 ± 0.6 kcal/mol  ([1,5] hydrogen shift)
2. C=C=C(C=O)SCS; Ea = 49.5 ± 0.6 kcal/mol, energy change 24.0 ± 0.6 kcal/mol
3. OC1CC2=C1SCS2; Ea = 58.3 ± 0.6 kcal/mol, energy change 15.2 ± 0.6 kcal/mol  (ring closure (ring of 4))
4. C=C=C(CO)SC=S; Ea = 80.2 ± 0.6 kcal/mol, energy change 29.9 ± 0.6 kcal/mol

---

Reactions of C#Cc1ccccn1.CNC
1. C#CC1(N(C)C)C=CCC=N1; Ea = 44.5 ± 0.8 kcal/mol, energy change 15.0 ± 0.8 kcal/mol  (addition)
2. C#CC1=CC(N(C)C)CC=N1; Ea = 55.8 ± 0.8 kcal/mol, energy change 12.3 ± 0.8 kcal/mol  (addition)
3. C#CC1=NC(CNC)C=CC1; Ea = 60.0 ± 0.8 kcal/mol, energy change 6.0 ± 0.8 kcal/mol  (addition)
4. C#CC1(N(C)C)CC=CC=N1; Ea = 60.5 ± 0.8 kcal/mol, energy change 13.8 ± 0.8 kcal/mol  (addition)

---

Reactions of C=C=C1SC(NC)=CC1O
1. C=C=C1S/C(=[NH+]\C)CC1[O-]; Ea = 55.4 ± 0.7 kcal/mol, energy change 36.9 ± 0.7 kcal/mol  ([1,3] hydrogen shift)
2. C=C=CS/C(=C\C=O)NC; Ea = 56.3 ± 0.7 kcal/mol, energy change 7.8 ± 0.7 kcal/mol
3. C=C=C(S)C(O)C=C=NC; Ea = 62.2 ± 0.7 kcal/mol, energy change 25.8 ± 0.7 kcal/mol
4. C=CC(=S)C(O)C=C=NC; Ea = 64.3 ± 0.7 kcal/mol, energy change 8.0 ± 0.7 kcal/mol
5. C=C=C1S/C(=N\C)CC1O; Ea = 65.8 ± 0.7 kcal/mol, energy change -7.2 ± 0.7 kcal/mol  ([1,3] hydrogen shift)